Lowest calculated barriers found (gas phase, no zero-point energy; products apart, ions in contact; closed-shell steps only)

[OH2+]/N=C(/CC(F)(F)F)C(F)(F)F

| product | barrier (kcal/mol) | reaction energy (kcal/mol) | kind |
|---|---|---|---|
| F.[OH+]=NC(CC(F)(F)F)=C(F)F | 16.1 ± 0.8 | 7.0 ± 0.9 | loss of hydrogen fluoride |
| FC(F)(F)C#[N+]CC(F)(F)F.O | 19.9 ± 0.8 | -34.1 ± 0.8 | loss of water |
| FC(F)(F)C1=[NH+]C1C(F)(F)F.O | 33.5 ± 0.9 | -19.2 ± 0.8 | loss of water |
| O/[NH+]=C(/CC(F)(F)F)C(F)(F)F | 37.5 ± 0.8 | -22.3 ± 0.8 | [1,2] hydrogen shift |

CC1CB1O

| product | barrier (kcal/mol) | reaction energy (kcal/mol) | kind |
|---|---|---|---|
| C=CCBO | 31.5 ± 0.3 | -16.5 ± 0.3 |  |
| CC(C)B=O | 45.0 ± 0.4 | -37.4 ± 0.3 |  |
| CCCB=O | 45.7 ± 0.4 | -38.8 ± 0.3 |  |

CC=C=C/C=C(\C)O

| product | barrier (kcal/mol) | reaction energy (kcal/mol) | kind |
|---|---|---|---|
| C=C(O)/C=C\C=C/C | 31.6 ± 0.3 | -10.9 ± 0.3 | [1,5] hydrogen shift |
| CC#C/C=C\C(C)O | 52.2 ± 0.3 | 3.3 ± 0.3 | [1,5] hydrogen shift |
| CCC1=CC1C(C)=O | 63.0 ± 0.3 | 7.6 ± 0.3 |  |
| C=C/C=C/C=C(\C)O | 72.0 ± 0.3 | -15.3 ± 0.3 | [1,3] hydrogen shift |
| CC(O)/C=C\C1=CC1 | 72.3 ± 0.3 | 25.3 ± 0.3 |  |

O=C(O)C/C(CCO)=N\[OH2+]

| product | barrier (kcal/mol) | reaction energy (kcal/mol) | kind |
|---|---|---|---|
| O=C(O)C/C(CCO)=[NH+]\O | 36.3 ± 0.7 | -29.1 ± 0.7 | [1,2] hydrogen shift |
| C/C(CCO)=N\[OH2+].O=C=O | 71.8 ± 0.7 | -5.2 ± 0.7 | loss of carbon dioxide |

C[C@](F)(P)O[C@H](F)S

| product | barrier (kcal/mol) | reaction energy (kcal/mol) | kind |
|---|---|---|---|
| CC(F)(P)OC=S.F | 41.1 ± 0.6 | 7.1 ± 0.6 | loss of hydrogen fluoride |
| CC(O)(F)P.FC=S | 43.8 ± 0.6 | 12.9 ± 0.6 |  |
| CC(=P)OC(F)S.F | 49.4 ± 0.6 | 12.3 ± 0.6 | loss of hydrogen fluoride |
| C=C(P)OC(F)S.F | 56.4 ± 0.6 | 16.9 ± 0.6 | loss of hydrogen fluoride |
| CC(F)=P.OC(F)S | 59.2 ± 0.6 | 16.1 ± 0.6 |  |
| CC(=O)P.FC(F)S | 76.3 ± 0.6 | 7.9 ± 0.6 |  |

C=CC([Se]C)P(C)C

| product | barrier (kcal/mol) | reaction energy (kcal/mol) | kind |
|---|---|---|---|
| C/C=C/[Se]C.C=PC | 49.9 ± 0.6 | 31.4 ± 0.6 |  |
| CP(C)/C=C/CC[SeH] | 72.0 ± 0.6 | 0.6 ± 0.6 |  |
| C=CC[Se]C.C=PC | 93.7 ± 0.6 | 31.2 ± 0.6 |  |
| C[C@H]1C[Se][C@@H]1P(C)C | 94.5 ± 0.6 | -6.8 ± 0.6 |  |

CC1N=CC=C1OO

| product | barrier (kcal/mol) | reaction energy (kcal/mol) | kind |
|---|---|---|---|
| CC1=NC=CC1OO | 32.2 ± 0.6 | 6.0 ± 0.6 | [1,5] hydrogen shift |
| CC1(OO)C=CN=C1 | 45.1 ± 0.6 | 8.2 ± 0.6 | [1,5] shift of a group |
| Cn1ccc(OO)c1 | 60.5 ± 0.6 | -2.3 ± 0.6 | [1,5] shift of a group |

N#C/C(CB(O)O)=N\[OH2+]

| product | barrier (kcal/mol) | reaction energy (kcal/mol) | kind |
|---|---|---|---|
| N#C/C(CB(O)O)=[NH+]\O | 13.7 ± 0.6 | -28.1 ± 0.6 | [1,2] hydrogen shift |
| N#C[N+]#CCB(O)O.O | 35.2 ± 0.6 | -36.4 ± 0.6 | loss of water |

CC[C@H]1C[C@H](C)N[C@@H]1C

| product | barrier (kcal/mol) | reaction energy (kcal/mol) | kind |
|---|---|---|---|
| C/C=N/[C@H](C)[C@H](C)CC | 83.7 ± 2.1 | 9.8 ± 0.6 |  |

C=CC(N)(CO)SC

| product | barrier (kcal/mol) | reaction energy (kcal/mol) | kind |
|---|---|---|---|
| C/C=C(\N)CO.C=S | 40.5 ± 0.6 | 23.8 ± 0.6 |  |
| C=CC(=N)CO.CS | 45.1 ± 0.6 | 15.3 ± 0.6 | loss of methanethiol |
| C/C=C(\N)SC.C=O | 48.7 ± 0.6 | 16.7 ± 0.6 | loss of formaldehyde |
| CS[C@]1(N)CO[C@H]1C | 72.3 ± 0.6 | 8.3 ± 0.6 |  |
| C=CC(N)SC.C=O | 90.0 ± 0.6 | 22.8 ± 0.6 | loss of formaldehyde |

NCC(O)C(=S)C(=O)Br

| product | barrier (kcal/mol) | reaction energy (kcal/mol) | kind |
|---|---|---|---|
| O=C(Br)[C@]1([S-])[NH2+]C[C@H]1O | 15.3 ± 0.6 | 12.5 ± 0.6 | ring closure (ring of 4) |
| C=N.O=C(Br)/C(S)=C/O | 20.5 ± 0.6 | 15.9 ± 0.6 |  |
| O[C@H]1CN[C@](O)(Br)C1=S | 35.3 ± 0.6 | -2.5 ± 0.6 |  |
| NCC(=O)/C(S)=C(\O)Br | 50.6 ± 0.6 | -3.4 ± 0.6 |  |
| NC[C@H]1O[C@@](O)(Br)C1=S | 57.4 ± 0.6 | 17.6 ± 0.6 |  |
| N/C=C\O.OC(Br)=C=S | 61.7 ± 0.6 | 48.9 ± 0.6 |  |
| O=C(Br)[C@]1(S)NC[C@H]1O | 80.2 ± 0.7 | 5.5 ± 0.6 |  |

C[C@H]1[C@@H](O)CS[C@@]1(C)Br

| product | barrier (kcal/mol) | reaction energy (kcal/mol) | kind |
|---|---|---|---|
| C[C@H]1C=CS[C@@]1(C)Br.O | 69.2 ± 0.7 | 12.9 ± 0.6 | loss of water |
| CS[C@@](C)(Br)[C@@H](C)C=O | 90.8 ± 0.6 | 12.6 ± 0.6 |  |
| CCC(C)(Br)SCC=O | 92.8 ± 0.6 | 12.2 ± 0.6 |  |